Calculated relative energies of isomers, kJ/mol (gas phase, electronic energies; best shapes found; machine-learned potential)

CC(=O)OCC(C)C < C[C@H]1CO[C@H](C)OC1 < CCOCC(C)C=O < C=C(C)COC(C)O < C=COCC(C)CO
0, 70 ± 1, 114 ± 1, 116 ± 1, 151 ± 1

CCC(C=N)C(=O)P < CC/C(=N/C)C(=O)P < C=N/C(CC)=C(\O)P < CCC1(C(=O)P)CN1 < CCC1(C(O)=P)CN1 < CC[C@@]1([C@@H]2OP2)CN1 < CC[C@@]12CN1[C@@]2(O)P
0, 29 ± 2, 37 ± 2, 47 ± 2, 69 ± 2, 81 ± 2, 154 ± 2

CC(N)O[N+](=O)[O-] < CC(ON)ON=O < CC(NN=O)OO < CC(N)OON=O
0, 56 ± 2, 118 ± 2, 132 ± 2

C[C@@]12CC[C@@H](CC1=O)C2 < CCC1(C)CC=CC1=O < C=C1CC(CC)CC1=O < CC(=O)C1(C)C=CCC1 < C[C@@]12CC[C@@H](C=C1O)C2 < CC1=CCC(CC=O)C1 < CC1=CC(CC=O)CC1 < C=C(O)C1(C)CC=CC1
0, 34 ± 2, 56 ± 2, 58 ± 2, 73 ± 2, 75 ± 2, 76 ± 2, 106 ± 2

CCC1=C(Cl)CC(C)N1 < CC/C(Cl)=C/[C@@H]1N[C@H]1C < CCC(Cl)=C=CC(C)N
0, 103 ± 3, 120 ± 3

NC(/C=C(\F)Cl)=C/C=O < NC1=CCO/C1=C(\F)Cl < N=C(/C=C(\F)Cl)C1CO1 < NC(=C=C(F)Cl)C1CO1
0, 29 ± 3, 108 ± 3, 180 ± 3

C=N[C@@](C)(Cl)O[C@H](C)O < CC(=O)N(C)OC(C)Cl < C[C@@H]1ON(C)[C@@](C)(Cl)O1 < C=CON(C)C(C)(O)Cl < C=C(Cl)N(C)OC(C)O < C=COC(C)(Cl)N(C)O
0, 76 ± 3, 103 ± 3, 164 ± 3, 169 ± 3, 186 ± 3

FC1=CSCC1 < C/C=C(/F)C=S < FC1(C=S)CC1 < FC1[C]SCC1
0, 53 ± 2, 90 ± 2, 167 ± 2

C=CC#CC#CC(C)=O < CC#CC#CC#COC < COC#CC#CC1=CC1 < COC1=C2C#CCC=C21
0, 157 ± 2, 262 ± 2, 339 ± 2

C[Si]1(S)CN=C(Cl)SC1 < C[S+]1C(Cl)=NC[Si]1(C)[S-] < C[Si](C)(S)/C=N\C(=S)Cl < C[Si]1([S-])C[NH+]=C(Cl)SC1 < CS/C(Cl)=N\C[Si](C)=S < C/N=C(/Cl)SC[Si](C)=S < C[Si](S)(C=S)C/N=C/Cl
0, 50 ± 3, 54 ± 3, 68 ± 3, 76 ± 3, 84 ± 3, 93 ± 3